Computed reactions and their energies (electronic energies, gas phase; products apart; from a machine-learned potential, ±0.6 kcal/mol)

Start: COCCC(=O)/C=C\O
1. COCC/C(O)=C/C=O; reaction energy 0.4 kcal/mol
2. C=CC(=O)/C=C\O.CO; reaction energy 15.9 kcal/mol
3. CCOC.O=C=CC=O; reaction energy 25.9 kcal/mol
4. COC/C=C(\O)CC=O; reaction energy 12.1 kcal/mol
5. COCCC(O)=C=CO; reaction energy 37.4 kcal/mol
6. COC/C=C(O)\C=C/O; reaction energy 17.7 kcal/mol


Start: N#C/C(O)=C/C(=O)CO
1. N#CC(=O)/C=C(\O)CO; reaction energy 2.2 kcal/mol
2. N#C/C(O)=C/C(O)=C\O; reaction energy 16.0 kcal/mol
3. C=O.N#CC(O)C=C=O; reaction energy 40.9 kcal/mol
4. O=C=CC(=O)CO.[C-]#[NH+]; reaction energy 37.0 kcal/mol
5. N#C[C@@H](O)[C@H]1OCC1=O; reaction energy 25.1 kcal/mol
6. C#N.O=C=CC(=O)CO; reaction energy 21.7 kcal/mol


Start: NCCC(=O)/C=C\O
1. NCC/C(O)=C/C=O; reaction energy 1.3 kcal/mol
2. NC/C=C(O)/C=C\O; reaction energy 10.0 kcal/mol
3. O/C=C\C1(O)CCN1; reaction energy 22.2 kcal/mol
4. C=CN.O=C=CCO; reaction energy 40.4 kcal/mol
5. CCN.O=C=CC=O; reaction energy 26.9 kcal/mol
6. N[C@@H]1CC(=O)C[C@@H]1O; reaction energy -7.5 kcal/mol